O=C(O)CC(=O)O with 7 partners: lowest computed barriers found (gas phase, no zero-point energy; relative to separate molecules; ±0.03 eV)

barrier and reaction energy in eV
phosphaethene → CPOC(=O)CC(=O)O   0.59   -1.45
hydroxyborane → O=C(O)CC1(O)O[BH2-][OH+]1   0.81   +0.57
hydrogen bromide → O=C(O)CC(O)(O)Br   0.97   -0.02
formonitrile oxide → O=C(O)CC(=O)O/C=N\O   1.27   -0.99
1,3-butadiene → C=CC(C)OC(=O)CC(=O)O   1.48   -0.61
ammonia → NC(O)(O)CC(=O)O   1.55   -0.06
hydrogen fluoride → OC1(O)CC(O)(F)O1   1.79   +0.99